Isomers by computed energy, kJ/mol (gas phase, electronic energies; best shapes found; from a machine-learned potential)

C/N=C(\Cl)C(O)(F)CN  0
CN1O[C@]1(Cl)[C@H](F)CN  227 ± 3
CN(O)/C(Cl)=C(\F)CN  228 ± 3

---

CN1CO[C@H](Br)C[C@]1(N)CO  0
CC(Br)OCN(C)C(=N)CO  9 ± 3
CNCOC(Br)CC(=N)CO  53 ± 3

---

C/C=N\C(C=C=S)=N\N  0
C/C=N\C(N=N)=C1\CS1  61 ± 3
C/C=N\C(=N\N)C1=CS1  129 ± 3
C=C/N=C(\NN)C1=CS1  162 ± 3

---

C/C=C1\N=C(Br)C1C  0
CC=C=N/C(Br)=C/C  17 ± 2
CC#C/N=C(/Br)CC  41 ± 2
C=CC1(Br)N=C1CC  49 ± 2
C=C[C]/N=C(/Br)CC  119 ± 2
C[C@H]1C#[N+][C-](Br)[C@@H]1C  172 ± 9

---

CP(C)N1CCCO1  0
C=CC[NH+]([O-])P(C)C  110 ± 2
CP(C)#[N+]CCC[O-]  168 ± 9
CP(C)[NH+]1CC[CH-]O1  319 ± 2

---

C/C=N\C(C)=N/CCO  0
CCN1OCCN=C1C  107 ± 3
C=C1NCCON1CC  153 ± 3